Easiest reactions found, calculated (gas phase, no zero-point energy; reactants and products apart; ±0.3 kcal/mol)

# BC.[SiH3]Cl

| product | barrier (kcal/mol) | reaction energy (kcal/mol) | kind |
|---|---|---|---|
| CBCl.[SiH4] | 13.6 | -3.4 |  |